Substitution at carbon: 15 computed examples (electronic energies, gas phase; relative to the pair in contact; closed-shell steps only; machine-learned potential)

barrier in kJ/mol
C=C[O-].COCCC(C)=O>>C=COC.CC(=O)CC[O-]  316 ± 2
COCCN.[N-]=[N+]=[N-]>>COCCN=[N+]=[N-].[NH2-]  277 ± 2
COCCC(C)=O.[Cl-]>>CC(=O)CC[O-].CCl  185 ± 2
COCCN.[Cl-]>>C[O-].NCCCl  343 ± 2
COCc1ccc(F)cc1.[Cl-]>>C[O-].Fc1ccc(CCl)cc1  184 ± 3
COCC(C)=O.[Cl-]>>CC(=O)C[O-].CCl  195 ± 2
COC.O=P([O-])(O)O>>COP(=O)(O)O.C[O-]  386 ± 2
COCC(=O)O.[Br-]>>CBr.O=C(O)C[O-]  174 ± 2
COCCc1ccccc1.[Cl-]>>CCl.[O-]CCc1ccccc1  161 ± 3
COCc1ccc(C)cc1.[Br-]>>CBr.Cc1ccc(C[O-])cc1  204 ± 3
COCc1ccc(Cl)cc1.C[O-]>>COCOC.Clc1cc[c-]cc1  237 ± 4
COCSC.O=N[O-]>>COC[S-].CON=O  145 ± 2
COCSC.[OH-]>>CO.CSC[O-]  100 ± 2
COCOC(F)(F)F.[Cl-]>>COCCl.[O-]C(F)(F)F  59 ± 3
COCCF.[Br-]>>CBr.[O-]CCF  194 ± 2